Calculated reactions, lowest barriers found (gas phase, electronic energies; reactants and products apart; ±0.6 kcal/mol)

product, barrier, reaction energy (kcal/mol)

Reactions of C/N=C\C1=CCCN1
C=N/C=C1\CCCN1	35	-5  ([1,5] hydrogen shift)
C=C[C-](/C=N\C)[NH+]=C	65	36  (ring opening)


Reactions of C[C@]1(CNN)N[C@H](S)O1
CC(=N)CNN.O=CS	32	-6  (retro-[2+2] cycloaddition)
CC(=O)CNN.N=CS	35	-4  (retro-[2+2] cycloaddition)
CC(O)(CNN)NC=S	36	-25


Reactions of CC(C)S.NBC/C=C/S
CC(C)SC(CS)CBN	51	-21  (addition)